Lowest calculated barriers found (gas phase, electronic energies; products apart; from a machine-learned potential, ±2 kJ/mol)

Reactant: C[C@H]1C=N[C@@H](Cl)C1
Product: C[C@@H]1CC=N[C@@H]1Cl
Barrier: 199 kJ/mol
Reaction energy: 0 kJ/mol

Reactant: C[C@H]1C=N[C@@H](Cl)C1
Product: CC1C=CN=C1.Cl
Barrier: 212 kJ/mol
Reaction energy: 70 kJ/mol

Reactant: C[C@H]1C=N[C@@H](Cl)C1
Product: CC1=CN=C(Cl)C1.[H][H]
Barrier: 269 kJ/mol
Reaction energy: 125 kJ/mol

Reactant: C[C@H]1C=N[C@@H](Cl)C1
Product: C/C=C/N=C\CCl
Barrier: 314 kJ/mol
Reaction energy: 89 kJ/mol

Reactant: C[C@H]1C=N[C@@H](Cl)C1
Product: [C-]#[N+]C(Cl)CCC
Barrier: 340 kJ/mol
Reaction energy: 86 kJ/mol

Reactant: CN1CSC(F)=C1C#N
Product: C=[N+](C)/C(C#N)=C(/F)[S-]
Barrier: 63 kJ/mol
Reaction energy: 46 kJ/mol

Reactant: CN1CSC(F)=C1C#N
Product: C[N+]1=CSC(F)[C-]1C#N
Barrier: 244 kJ/mol
Reaction energy: 17 kJ/mol

Reactant: CN1CSC(F)=C1C#N
Product: C=[N+]1CSC(F)[C-]1C#N
Barrier: 300 kJ/mol
Reaction energy: 54 kJ/mol

Reactant: CN1CSC(F)=C1C#N
Product: C=NCSC(F)=C=C=N
Barrier: 321 kJ/mol
Reaction energy: 173 kJ/mol

Reactant: CN1CSC(F)=C1C#N
Product: FC1=C2[C]NCN2CS1
Barrier: 373 kJ/mol
Reaction energy: 154 kJ/mol